Calculated reaction energies (gas phase, electronic energies; reactants and products apart; ±0.7 kcal/mol)

Start: C1=NN=CNC1.CS/C=C/CO
→ CS[C@H]1[C@H](CO)[C@H]2CN[C@@H]1N=N2: energy change -28.2 kcal/mol
→ CS[C@H]1[C@H](CO)[C@@H]2N=N[C@H]1CN2: energy change -26.8 kcal/mol
→ CSC(CCO)N1C=NCC=N1: energy change -27.5 kcal/mol
→ CSCC(CO)N1C=NN=CC1: energy change -18.9 kcal/mol

* * *

Start: CC(C)O/C(CO)=N/N
→ C=CC.NNC(=O)CO: energy change 5.7 kcal/mol
→ C=C(N=N)OC(C)C.O: energy change 21.5 kcal/mol

* * *

Start: C=C1OC2=CC(CCN2)[SiH2]1
→ C=C1[SiH2][C@H]2CCNC(=O)[C@@H]12: energy change -48.9 kcal/mol
→ C=C(O)[SiH2]C1C=C=NCC1: energy change 8.5 kcal/mol
→ C=C.C=C1OC(=N)C=C[SiH2]1: energy change -7.3 kcal/mol

* * *

Start: C/C=C1\OCC1(N)Cl
→ C/C=C1\OCC1=N.Cl: energy change 13.9 kcal/mol
→ C=CC1=C(N)CO1.Cl: energy change 26.2 kcal/mol
→ C=C(N)Cl.CC=C=O: energy change 7.8 kcal/mol
→ CCC1(Cl)OCC1=N: energy change -3.2 kcal/mol